Isomers, calculated energies in kcal/mol (gas phase, electronic energies; best shapes found)

N=C(F)/C(Cl)=C\NCF < FC1=C(Cl)C(F)NCN1 < C=N[C@H](F)[C@H](Cl)C(=N)F < C=NC(F)/C(Cl)=C(\N)F < FC1=C(Cl)C(F)[NH2+]C[N-]1
0.0, 3.5 ± 0.6, 8.7 ± 0.6, 17.0 ± 0.6, 33.4 ± 0.6

---

C=C(C)C1=CNC(O)C1=C < C=C(C)/C(=C/N)C(=C)C=O < C=C(C)/C(C=N)=C(/C)C=O < CC1=C(C=[NH2+])/C(=C/[O-])CC1 < C=C1C2=C(C)C[C@H]1O[C@@H]2N
0.0, 5.9 ± 0.7, 6.8 ± 0.7, 26.0 ± 2.1, 55.8 ± 0.7

---

CS[C@]1(N)CO[C@@H](Br)C1 < CSC(N)(/C=C/Br)CO < CS[C@]1(N)CO[C@@H]1CBr
0.0, 12.5 ± 0.7, 21.2 ± 0.7

---

CC1=N[C@H](N[SiH3])[C@@H](CS)C1 < CC1=N[C@H](N[SiH3])[C@H](CS)C1 < C[C@H](C[C@@H]1CS1)/N=C/N[SiH3] < CC(/C=C/CS)/N=C/N[SiH3] < [CH]N([SiH2]N)C(C)/C=C/CS
0.0, 1.4 ± 0.7, 9.5 ± 0.7, 13.1 ± 0.7, 37.8 ± 0.7